Loss of methanethiol, calculated (gas phase, electronic energies; products apart; closed-shell steps only; from a machine-learned potential, ±0.03 eV)

(reaction energy, barrier; eV)
CSC(C)(O)OS>>CC(=O)OS.CS  0.03  1.82
CSSC1=CNC1C>>CC1N=CC1=S.CS  0.87  2.54
CSCOC(C)(C)SC>>C=C(C)OCSC.CS  0.96  2.67
CSC(C)CO>>C=CCO.CS  1.16  2.92
CSCC(CO)CCO>>C=C(CO)CCO.CS  0.86  3.05
C#CCC(CO)CSC>>C#CCC(=C)CO.CS  1.01  3.22